O=C(F)CC1CCC1 with 6 partners: lowest computed barriers found (gas phase, no zero-point energy; reactants and products apart; ±3 kJ/mol)

| partner | products | barrier (kJ/mol) | reaction energy (kJ/mol) |
|---|---|---|---|
| formic acid | O=COC(O)(F)CC1CCC1 | 66 | -12 |
| hydrogen bromide | F.O=C(Br)CC1CCC1 | 99 | +7 |
| isoprene | CC1=CCOC(F)(CC2CCC2)C1 | 146 | -64 |
| ethanol | CCOC(O)(F)CC1CCC1 | 149 | -28 |
| silane | F[SiH3].O=CCC1CCC1 | 159 | -121 |
| pyrrole | OC(F)(CC1CCC1)n1cccc1 | 224 | -20 |